Computed reactions, easiest found (gas phase, no zero-point energy; reactants and products apart)

**CC1C=C(CS)C(O)(O)CC1**

| product | reaction energy (kcal/mol) | barrier (kcal/mol) |
|---|---|---|
| CC1C=C(CS)C(=O)CC1.O | 5.6 ± 0.8 | 45.2 ± 0.8 |
| C[C@H]1CCC(O)(O)[C@@]2(CS2)C1 | -4.1 ± 0.8 | 55.1 ± 0.8 |
| C[C@H]1CCC(O)(O)[C@H]2CS[C@H]12 | 4.4 ± 0.8 | 59.6 ± 2.1 |
| CC1=CC(CS)=C(O)CC1.O | 16.6 ± 0.8 | 65.5 ± 0.8 |
| CC(/C=C/CS)CCC(=O)O | -0.2 ± 0.8 | 76.5 ± 0.8 |
| C=S.CC1C=CC(O)(O)CC1 | 31.4 ± 0.8 | 82.4 ± 0.8 |
| CCC(C)/C=C(/CS)C(=O)O | -1.2 ± 0.8 | 87.5 ± 0.8 |


**C=C(C(O)=S)/C(F)=N/NC**

| product | reaction energy (kcal/mol) | barrier (kcal/mol) |
|---|---|---|
| C=C(C(=O)S)/C(F)=N/NC | -3.5 ± 0.7 | 27.3 ± 0.7 |
| CNn1sc(=O)c(C)c1F | -7.2 ± 0.7 | 54.4 ± 0.7 |
| CN/N=C(\F)C1(C)SC1=O | 2.3 ± 0.7 | 55.0 ± 0.7 |


**NC1=NN[C@H]2C(=O)[C@@H]12**

| product | reaction energy (kcal/mol) | barrier (kcal/mol) |
|---|---|---|
| Nc1cc([O-])c[nH+]n1 | -40.2 ± 0.6 | 0.5 ± 0.6 |
| Nc1cc[nH]n1.[C-]#[O+] | -46.1 ± 0.6 | 26.4 ± 0.6 |
| Nc1ccc(=O)[nH]n1 | -55.9 ± 0.6 | 34.1 ± 0.6 |


**O=C(OCF)OCCS**

| product | reaction energy (kcal/mol) | barrier (kcal/mol) |
|---|---|---|
| OC1(OCF)OCCS1 | 11.7 ± 0.6 | 44.0 ± 0.6 |
| C=CS.O=C(O)OCF | 15.4 ± 0.6 | 49.9 ± 0.6 |
| O=C1OCCS1.OCF | 10.3 ± 0.6 | 56.2 ± 0.6 |
| O=C(OCF)SCCO | 3.5 ± 0.6 | 59.7 ± 0.6 |
| C=O.O=C(F)OCCS | 20.3 ± 0.6 | 67.6 ± 0.6 |
| C=COC(=O)OCF.S | 23.7 ± 0.6 | 79.8 ± 0.7 |
| C=S.COC(=O)OCF | 28.6 ± 0.6 | 90.0 ± 0.6 |
| FCOC1OCCSO1 | 30.6 ± 0.6 | 106.6 ± 2.2 |


**C=C(F)C(=C)Br.C=C1SSC23OP12=C3F**

| product | reaction energy (kcal/mol) | barrier (kcal/mol) |
|---|---|---|
| C=C1SS[C@]23CC(F)=C(Br)C[C@@]2(F)P1O3 | -72.9 ± 1.1 | 4.9 ± 1.1 |
| C=C1SS[C@]23CC(Br)=C(F)C[C@@]2(F)P1O3 | -72.9 ± 1.1 | 5.6 ± 1.1 |


**COC1(Br)CC(C)=C1F**

| product | reaction energy (kcal/mol) | barrier (kcal/mol) |
|---|---|---|
| COC1=C(F)C(C)(Br)C1 | -0.4 ± 0.6 | 29.0 ± 0.7 |
| C=C(C)/C(F)=C(/Br)OC | -0.2 ± 0.6 | 40.0 ± 0.7 |
| C=O.CC1CC(Br)=C1F | 16.2 ± 0.6 | 57.8 ± 0.6 |
| C=C1CC(Br)=C1F.CO | 24.2 ± 0.6 | 87.0 ± 0.6 |
| CC1=C(F)C(Br)=C1.CO | 59.3 ± 0.6 | 88.6 ± 0.6 |